[1,3] hydrogen shift, calculated barrier and reaction energy (gas phase, electronic energies; closed-shell steps only; ±0.6 kcal/mol)

(barrier, reaction energy; kcal/mol)
NNC(=O)O/C(Cl)=C/F → N/N=C(/O)O/C(Cl)=C/F: 57.1, 19.6
CC(=S)C(=O)NC(N)=O → CC(=S)C(=O)/N=C(\N)O: 44.8, 16.5
CC(=S)C(=O)NC(N)=O → CC(=S)/C(O)=N\C(N)=O: 51.7, 19.0
C=C(N)/C(F)=N/CC → [CH-]=C([NH3+])/C(F)=N/CC: 77.1, 69.7
NN1C=CC(CO)[SiH2]1 → [NH3+]N1[C-]=CC(CO)[SiH2]1: 70.3, 69.7
CN(O)/C(CCN1NO1)=N\N → CN(O)/C(=C/CN1NO1)NN: 60.1, 8.8
CNC(C)(S)CCl → C[NH2+]C(C)([S-])CCl: 31.7, 15.6
O=C[C@@H](S)[Si@]1(P)CCCNC1 → O/C=C(/S)[Si]1(P)CCCNC1: 63.8, 5.7
CN/C(S)=C(\C)O → C[NH2+]/C([S-])=C(\C)O: 30.1, 14.5
N=C(N)C(Cl)C=O → NC(N)=C(Cl)C=O: 49.1, -8.4
O/C(F)=C1/CC=NCC1 → O=C(F)C1CC=NCC1: 58.6, -23.2
CC(=C=CNO)NS → C/C(=C/C=N/O)NS: 43.0, -31.3
C=C1CN(C)OCN1 → CC1=NCON(C)C1: 59.6, -9.0
CC1=NSCC1S → C=C1NSCC1S: 77.1, 17.7
CC1=C(N)C(C)BO1 → C[C@@H]1BO[C@@H](C)C1=N: 71.1, -3.5